Isomers, calculated energies in kcal/mol (gas phase, no zero-point energy; best shapes found; from a machine-learned potential, ±0.6 kcal/mol)

O=C1CN=CCN1  0.0
C=NC(=O)CC=N  22.2
C1N=C2CC1NO2  120.5

C=NC1CCCC1=C  0.0
C=CC1NCCC1=C  3.8
C=CC(N=C)C(=C)C  16.3
C=C[C@@]1(N=C)C[C@@H]1C  21.5

N=NCOC1COC1=O  0.0
N/N=C/OC(=C=O)CO  9.8
N=NCOC(=C=O)CO  23.6

CCSNCC(C)OC=O  0.0
CCO[C@@H]1O[C@@H](C)CNS1  13.1
CCO[C@@H](S)O[C@@H](C)C=N  20.2
C=CCNSC(O)OCC  27.8
C=NSC(OCC)OCC  32.4

COC1=C[C@@H](C)[C@H](CO)[C@@H]1F  0.0
CC/C=C(OC)\C(F)=C\CO  20.9
C/C=C/[C@@]1(OC)[C@H](CO)[C@@H]1F  33.1

C=NS/C(=C\C)CC  0.0
C=C/C(CC)=[N+](/C)[S-]  4.7
C=CC1(CC)SN1C  10.6
C=C[C-](CC)/[S+]=N\C  19.5
C=C[C-](CC)/[S+]=N/C  21.1